Calculated reactions, lowest barriers found (gas phase, no zero-point energy; closed-shell steps only; from a machine-learned potential)

From CPC1CCN(/C=C/N)C1

| product | barrier (kcal/mol) | reaction energy (kcal/mol) |
|---|---|---|
| C=CC(C/N=C\CN)PC | 65.9 ± 0.7 | +13.7 ± 0.7 |
| CCN(/C=C/N)C/C=P/C | 86.8 ± 2.1 | +16.4 ± 0.7 |

From C=C=C1C=CN1N

| product | barrier (kcal/mol) | reaction energy (kcal/mol) |
|---|---|---|
| C=C=C=C/C=N/N | 16.0 ± 0.5 | -20.1 ± 0.5 |
| CC#C/C=C\N=N | 42.0 ± 0.6 | -24.5 ± 0.5 |
| C=C=C(C=C)N=N | 50.8 ± 2.1 | -18.4 ± 0.5 |